Calculated relative energies of isomers, kcal/mol (gas phase, no zero-point energy; best shapes found; machine-learned potential)

isomer,energy
COC(C)(OC)C(C)=O,0.0
COC(C)(CC=O)OC,4.6 ± 0.4
CO[C@@]1(C)OC[C@@H]1CO,12.8 ± 0.4
COC(C)(OC)C1CO1,26.7 ± 0.4

---

isomer,energy
C=N/C(C#N)=C\C(C)Br,0.0
C=NN=C=C=CC(C)Br,58.0 ± 0.6
CC(Br)C=C=C1CN=N1,58.5 ± 0.6

---

isomer,energy
C=C(B(C)N)P(O)Cl,0.0
NB1CCC1P(O)Cl,8.5 ± 0.6
N=BCCCP(O)Cl,15.3 ± 0.6
CCC(B=N)P(O)Cl,16.2 ± 0.6

---

isomer,energy
CCC1(C)OCC(C)=C1O,0.0
C/C=C(/C)C(=O)C(C)CO,1.4 ± 0.4
CC/C(C)=C(O)\C(C)=C/O,7.9 ± 0.4
C=C/C(C)=C(/O)C(C)CO,12.1 ± 0.4
C/C=C(C)\C(O)=C(\C)CO,12.4 ± 0.4

---

isomer,energy
CC(Br)NC=O,0.0
CC(Br)OC=N,16.2 ± 0.4
N=COCCBr,18.7 ± 0.4

---

isomer,energy
C=C=C(Cl)CBr,0.0
ClC#CCCBr,5.0 ± 0.4
Cl/C=C1\CC1Br,5.8 ± 0.4
ClC(Br)=C1CC1,6.5 ± 0.4
Cl[C]/C=C\CBr,40.2 ± 2.0

---

isomer,energy
CO[SiH2]C(CCC(=O)O)OC,0.0
COC1(OC)CCC(O)O[SiH2]1,10.4 ± 0.8
COC([SiH3])(CCC(=O)O)OC,34.1 ± 0.8

---

isomer,energy
N=C=C/C=C\O,0.0
NC=C=CC=O,1.8 ± 0.4
NC#C/C=C\O,7.8 ± 0.4

---

isomer,energy
CC1(C)C=C(C=O)N=CC1,0.0
C=C1C(C=O)=NCCC1C,3.0 ± 0.7
C[C@@]12CCN=C(C=O)[C@@H]1C2,6.3 ± 0.7

---

isomer,energy
C[C@@H]1[C@@H](N)CC(C)(C)[C@@]1(C)O,0.0
C[C@@]1(CCN)CCC[C@@]1(C)O,4.6 ± 0.8
C=CC(C)(O)C(C)(C)CCN,22.1 ± 0.8